Calculated relative energies of isomers, kcal/mol (gas phase, electronic energies; best shapes found; machine-learned potential, ±0.6 kcal/mol)

isomer,energy
O=C(Br)C1=CN=CCC1,0.0
C=C/N=C/C(=C)C(=O)Br,21.2
C=N/C=C\C(=C)C(=O)Br,25.4
C=C(C(=O)Br)C1C=NC1,31.8
C=C(C(=O)Br)[C@@H]1[C@@H]2CN12,52.1
C/C(=C\N1C=C1)C(=O)Br,76.9